Calculated barriers (gas phase, no zero-point energy; relative to separate molecules; closed-shell steps only)

reactant: Cc1ccc(C2CO[CH2:1][O:2]2)cc1
product: Cc1ccc(C(CO[CH:1])[OH:2])cc1
bonds: broken C1–O2, C1–H3; formed O2–H3
barrier: 72.2 ± 0.5 kcal/mol

reactant: Cc1ccc([CH:3]2OC[O:1][CH2:2]2)cc1
product: Cc1ccc([C:3](OC[OH:1])=[CH2:2])cc1
bonds: broken O1–C2, C3–H4; formed O1–H4
barrier: 83.1 ± 0.5 kcal/mol

reactant: Cc1ccc([CH:3]2[CH2:2]O[CH2:1][O:4]2)cc1
product: Cc1ccc([CH:3]=[O:4])cc1.[O+](=[CH2:1])[CH2-:2]
bonds: broken C1–O4, C2–C3
barrier: 84.3 ± 2.1 kcal/mol

reactant: Cc1ccc(C2O[CH2:1][O:2][CH2:3]2)cc1
product: Cc1ccc(C(O[CH:1]=[O:2])[CH3:3])cc1
bonds: broken C1–H4, O2–C3; formed C3–H4
barrier: 84.9 ± 2.1 kcal/mol

reactant: c1c[c:2]([CH3:3])[cH:1]cc1C1COCO1
product: C1=C[C@@H:2]2[C@H:1](C=C1[C@@H]1COCO1)[CH2:3]2
bonds: broken C3–H4; formed C1–C3, C2–H4
barrier: 87.2 ± 2.1 kcal/mol

reactant: C[SH:3].FC[C:2]1=[CH:1]C1
product: C[S:3][C:2]1(CF)C[CH2:1]1
bonds: broken S3–H4; formed C1–H4, C2–S3
barrier: 38.1 ± 0.5 kcal/mol

reactant: C[SH:3].FC[C:1]1=C[CH2:2]1
product: C[S:3]/[C:1](=C/[CH3:2])CF
bonds: broken C1–C2, S3–H4; formed C1–S3, C2–H4
barrier: 55.9 ± 0.5 kcal/mol

reactant: C[SH:3].FCC1=[CH:1][CH2:2]1
product: C[S:3]/[CH:1]=C(\CF)[CH3:2]
bonds: broken C1–C2, S3–H4; formed C1–S3, C2–H4
barrier: 59.0 ± 0.5 kcal/mol

reactant: C/N=C/O[CH:3]=[S:4].CC(C#[C:2]F)=[NH:1]
product: C/N=C/O[CH:3]1[C:2](F)=C=C(C)[NH:1][S:4]1
bonds: formed N1–S4, C2–C3
barrier: 21.8 ± 0.8 kcal/mol

reactant: CC(=N)[C:1]#[C:2]F.S=CO/[CH:4]=N/[CH3:3]
product: CC(=N)/[C:1](=[CH:2]\F)[CH:4](N=[CH2:3])OC=S
bonds: broken C3–H5; formed C1–C4, C2–H5
barrier: 31.7 ± 0.9 kcal/mol